Calculated reactions (gas phase, no zero-point energy; reactants and products apart; closed-shell steps only)

N#C[S:1][CH:2]1OCN([SiH3])[NH:3]1>>N#C[SH:1].[SiH3]N1CO[CH:2]=[N:3]1
broken S1–C2, N3–H4; formed S1–H4
ΔE 9.4 ± 0.6 kcal/mol, barrier 18.8 ± 0.6 kcal/mol

C1OC(S[C:2]#[N:1])NN1[SiH3:3]>>C1OC2NN1[SiH2:3][N:1]=[CH:2]S2
broken Si3–H4; formed N1–Si3, C2–H4
ΔE -25.7 ± 0.6 kcal/mol, barrier 61.7 ± 0.6 kcal/mol

C[N:1]=[O:2].F[CH2:3]/N=[CH:4]/Br>>C[NH:1][O:2][CH:4](Br)/N=[CH:3]\F
broken C3–H5; formed N1–H5, O2–C4
ΔE -23.5 ± 0.6 kcal/mol, barrier 27.7 ± 0.6 kcal/mol

FC/[N:3]=[CH:4]/Br.N([CH3:1])=[O:2]>>FC[NH:3][CH:4](Br)[O:2]N=[CH2:1]
broken C1–H5; formed O2–C4, H5–N3
ΔE -29.7 ± 0.6 kcal/mol, barrier 31.0 ± 0.6 kcal/mol

FC/[N:3]=[CH:4]/Br.O=[N:2][CH3:1]>>O=[N:2][N:3](CF)[CH:4](Br)[CH3:1]
broken C1–N2; formed C1–C4, N2–N3
ΔE -28.9 ± 0.6 kcal/mol, barrier 49.9 ± 0.6 kcal/mol

C#CC(C)([SH:1])[NH:2][SH:3]>>C#CC(C)([SH:1])[NH2+:2][S-:3]
broken S1–H4, S3–H5; formed S1–H5, N2–H4
ΔE 12.4 ± 0.5 kcal/mol, barrier 34.6 ± 0.5 kcal/mol

C#CC(C)([SH:1])[NH:2]S>>C#CC(C)([S-:1])[NH2+:2]S
broken S1–H3; formed N2–H3
ΔE 23.5 ± 0.5 kcal/mol, barrier 35.3 ± 0.5 kcal/mol

C[C:3]([C:2]#[CH:1])([SH:4])[NH:5]S>>C/[C:3]([C:2](=[CH2:1])[SH:4])=[N:5]\S
broken C3–S4, N5–H6; formed C1–H6, C2–S4
ΔE -29.8 ± 0.5 kcal/mol, barrier 47.5 ± 0.5 kcal/mol

C[C:2](C#[CH:1])(NS)[SH:3]>>C[C:2](=C=[CH:1][SH:3])NS
broken C2–S3; formed C1–S3
ΔE -5.4 ± 0.5 kcal/mol, barrier 49.8 ± 0.5 kcal/mol

C#C[C:1](NS)([CH3:2])[SH:3]>>C#C[C:1](NS)=[S:3].[CH4:2]
broken C1–C2, S3–H4; formed C2–H4
ΔE 4.5 ± 0.5 kcal/mol, barrier 77.2 ± 0.5 kcal/mol

CC[C:1](C#CSC)([CH3:2])[F:3]>>CC[C:1](C#CSC)=[CH2:2].[FH:3]
broken C1–F3, C2–H4; formed F3–H4
ΔE 12.7 ± 0.6 kcal/mol, barrier 56.4 ± 0.6 kcal/mol

CCC(C)(F)[C:1]#C[S:2][CH3:3]>>CCC(C)(F)[C:1](=C=[S:2])[CH3:3]
broken S2–C3; formed C1–C3
ΔE -16.0 ± 0.6 kcal/mol, barrier 66.0 ± 2.1 kcal/mol

CCC(C)(F)[C:1]#CS[CH3:2]>>CCC(C)(F)/[CH:1]=[C-]/[S+]=[CH2:2]
broken C2–H3; formed C1–H3
ΔE 35.4 ± 0.6 kcal/mol, barrier 69.0 ± 0.6 kcal/mol

CS[C:3]#[C:2]C(C)(F)C[CH3:1]>>CS[C:3]1=[CH:2]C(C)(F)C[CH2:1]1
broken C1–H4; formed C1–C3, C2–H4
ΔE -34.8 ± 0.6 kcal/mol, barrier 77.5 ± 2.1 kcal/mol

CC[C:1](F)([CH3:2])[C:3]#CSC>>CC[C:1](F)=[CH2:2].CSC#[CH:3]
broken C1–C3, C2–H4; formed C3–H4
ΔE 27.4 ± 0.6 kcal/mol, barrier 101.5 ± 0.6 kcal/mol